Easiest reactions found, calculated (gas phase, electronic energies; reactants and products apart; closed-shell steps only)

product, barrier, reaction energy (kcal/mol)

From COCN(C)/C=C/CCO
C=CCN(C)COC.C=O	55 ± 1	+27 ± 1  (loss of formaldehyde)
C=C/C=C/N(C)COC.O	72 ± 1	+8 ± 1  (loss of water)
C=O.CN(C)/C=C/CCO	72 ± 1	+14 ± 1  (loss of formaldehyde)
COCN(C)CC1CCO1	81 ± 1	+16 ± 1
C/N=C/C(C)CCO.C=O	83 ± 1	+7 ± 1  (loss of formaldehyde)
CN1COCC1CCCO	83 ± 1	-11 ± 1


From C=CN(C)Cc1cccs1
C=C1SC=CC1C/C=N/C	44 ± 1	+11 ± 1  ([3,3] sigmatropic shift)
C[CH-]/[N+](C)=C\c1cccs1	47 ± 1	+24 ± 1  ([1,4] hydrogen shift)
CN1CCc2ccsc2C1	110 ± 1	-17 ± 1
CN1CC2=C[C@@H]3S[C@@H]3[C@H]1C2	124 ± 1	+41 ± 1


From CC(=O)CN(C)/C=C/C(F)F
C/C([O-])=C/[N+](C)=C\CC(F)F	41 ± 1	+13 ± 1  ([1,4] hydrogen shift)
C=C1CN(C)C(CC(F)F)O1	49 ± 1	+4 ± 1
C=C(C)O.C=N/C=C/C(F)F	66 ± 1	+28 ± 1
C=C1CN(C)CC(C(F)F)O1	67 ± 1	+6 ± 1
C=C(O)CN(C)/C=C/C(F)F	70 ± 1	+10 ± 1  ([1,3] hydrogen shift)


From CN(/C=C/S(C)=O)CCN
[CH2-][S+](O)/C=C/N(C)CCN	50 ± 1	+30 ± 1  ([1,3] hydrogen shift)


From C=C(N)OCO.C=NCCCCl
CC(N)(C/N=C/CCCl)OCO	38 ± 1	-27 ± 1  (addition)
CC(N)(C/N=C\CCCl)OCO	47 ± 1	-24 ± 1  (addition)


From C=CN(C)CC(C)(C)C
C/N=C/C(C)(C)C.C=C	85 ± 2	+17 ± 1  (loss of ethylene)
C=CN(C)C(C)(C)CC	107 ± 1	+2 ± 1


From C=C/C=C/N(C)CCF
C=CC/C=N/C.C=CF	62 ± 1	+21 ± 1


From C#CC(=O)N(C)C(C)NC
C=C=C([O-])[N+](=C)C(C)NC	55 ± 1	+36 ± 1  ([1,5] hydrogen shift)
C=C1C(=O)N(C)C(C)N1C	79 ± 1	-40 ± 1